Computed reactions and their energies (electronic energies, gas phase; reactants and products apart; closed-shell steps only; from a machine-learned potential, ±0.7 kcal/mol)

CC(=O)OCCC(=O)O.CS
1. CSC(C)(O)OCCC(=O)O; ΔE 2 kcal/mol  (addition)
2. CSC(C)=O.O=C(O)CCO; ΔE 3 kcal/mol
3. CSC(O)(O)CCOC(C)=O; ΔE 0 kcal/mol  (addition)
4. CSOC(C)OCCC(=O)O; ΔE 21 kcal/mol  (addition)

[N-]=[N+]=NC(=O)c1ccco1
1. c1coc(-c2nnno2)c1; ΔE 15 kcal/mol  (ring closure (ring of 5))
2. N#N.O=C=Nc1ccco1; ΔE -54 kcal/mol  (loss of nitrogen)
3. [N-]=[N+]=NC1C=COC1=C=O; ΔE 47 kcal/mol  ([3,3] sigmatropic shift)
4. O=C1C([O-])=N[N+]2=NC=CC12; ΔE 27 kcal/mol

CC(=O)OCOC(C)=O.CS
1. CSC(C)(O)OCOC(C)=O; ΔE 2 kcal/mol  (addition)
2. CC(=O)OCO.CSC(C)=O; ΔE -1 kcal/mol
3. COC(C)(S)OCOC(C)=O; ΔE 15 kcal/mol
4. CC=O.CSOCOC(C)=O; ΔE 33 kcal/mol

BrC1=NCNC1.NO[C]C1=CC1
1. NO[C@@H](C1=CC1)[C@@H]1N=C(Br)CN1; ΔE -62 kcal/mol  (addition)
2. NO[C]C1(C2(Br)CNC=N2)CC1; ΔE -64 kcal/mol  (addition)

CC[C@@H](CS)[C@H](C)O
1. C=CC(CC)CS.O; ΔE 13 kcal/mol  (loss of water)
2. C/C=C(/CC)CS.O; ΔE 11 kcal/mol  (loss of water)
3. C=C(CC)C(C)O.S; ΔE 20 kcal/mol  (loss of hydrogen sulfide)
4. C=S.CCCC(C)O; ΔE 26 kcal/mol
5. CC=O.CCCCS; ΔE 13 kcal/mol  (loss of acetaldehyde)
6. C.CCC(C=O)CS; ΔE 10 kcal/mol  (loss of methane)
7. CC[C@H](O)[C@@H](C)CS; ΔE -1 kcal/mol

C=C(C)c1ccc(CC(=O)O)o1
1. C=C(C)C1=C[C@@H]2[C@H](O1)[C@H]2C(=O)O; ΔE 23 kcal/mol
2. C=C(C)c1ccc(C)o1.O=C=O; ΔE -8 kcal/mol  (loss of carbon dioxide)
3. CC1=C2C=CC(CC(=O)O)(C1)O2; ΔE 71 kcal/mol  (ring closure (ring of 5))

O/C=C1/CCOC1
1. O=CC1CCOC1; ΔE -8 kcal/mol  ([1,3] hydrogen shift)
2. C=C(CO)CC=O; ΔE -2 kcal/mol

C=CC=C=C(C)N(P)CO
1. C=C/C=C\[C-](C)[N+](=P)CO; ΔE -2 kcal/mol  ([1,4] hydrogen shift)
2. C/C(=C1\C=CC1)N(P)CO; ΔE 0 kcal/mol  (ring closure (ring of 4))
3. C=CC=C=C(C)NP.C=O; ΔE 20 kcal/mol  (loss of formaldehyde)
4. C/C=C\C1=C(N(P)CO)C1; ΔE 15 kcal/mol
5. C=CCC1=C(C)N(P)CO1; ΔE -18 kcal/mol
6. CC/C=C\C#CN(P)CO; ΔE 6 kcal/mol  ([1,5] shift of a group)

NCOC(=O)CC1CCC1
1. C=N.O=C(O)CC1CCC1; ΔE 19 kcal/mol
2. CC/C=C/CC(=O)OCN; ΔE -3 kcal/mol
3. C=CC(C)CC(=O)OCN; ΔE -3 kcal/mol
4. C1C[C@H]2C[C@@H]12.NCOC=O; ΔE 38 kcal/mol

[N-]=[N+]=NC(=O)CC(=O)OCC(=O)O
1. N#N.O=C=NCC(=O)OCC(=O)O; ΔE -54 kcal/mol  (loss of nitrogen)
2. O=C=CC(=O)OCC(=O)O.[N-]=[N+]=N; ΔE 29 kcal/mol
3. [N-]=[N+]=NC(=O)CC(=O)OC(=O)CO; ΔE 13 kcal/mol

CC(=O)OCB(O)O.P
1. CC(O)(P)OCB(O)O; ΔE 7 kcal/mol  (addition)
2. CC(OP)OCB(O)O; ΔE 1 kcal/mol  (addition)
3. CC=O.OB(O)COP; ΔE 14 kcal/mol
4. CC(=O)OCB(O)OP.[H][H]; ΔE 11 kcal/mol

O=[N+]([O-])Nc1ccco1
1. [O-]/[N+](O)=N\c1ccco1; ΔE 5 kcal/mol  ([1,3] hydrogen shift)
2. N=[N+]([O-])Oc1ccco1; ΔE 12 kcal/mol  ([1,3] shift of a group)